Calculated relative energies of isomers, eV (electronic energies, gas phase; best shapes found; ±0.02 eV)

COP(C)(=O)OCCl  0.00
C=P(O)(OC)OCCl  1.92
COP1(C)(O)OC1Cl  1.96
CP1(O)(OCCl)CO1  2.18